Calculated relative energies of isomers, kcal/mol (gas phase, electronic energies; best shapes found; ±0.6 kcal/mol)

isomer,energy
S=C1CCC=C1S,0
S=C1CCCC1=S,8
SC12CCC=C1S2,48

isomer,energy
O=C1N[C@H]2SN[C@H]2CO1,0
OC1=N[C@H]2SN[C@H]2CO1,13
O=C=N[C@H]1SN[C@H]1CO,16
O=C1[NH+]=CC(N[S-])CO1,24
O[C@@]12N[C@H]3SN1[C@H]3CO2,27

isomer,energy
C=C(OC)C(=N)C(C)=O,0
COC1(C)N=C1C(C)=O,23
C=C([O-])C(=[NH2+])C(=C)OC,24
C=C(OC)C1=NC1(C)O,29

isomer,energy
CS[C@H]1CN=C(C)S[C@H]1C,0
C=CC(CNC(C)=S)SC,11
C=C1NC[C@H](SC)[C@H](C)S1,12
C=CC(C/N=C(/C)S)SC,23
C=NC(C)S/C(C)=C\SC,26
C=C=NC[C@H](SC)[C@H](C)S,34

isomer,energy
O=CCCC(=O)O,0
O=C(O)C/C=C\O,7
O=C/C=C\C(O)O,31
O=CC1CC1(O)O,35

isomer,energy
C/C=C/C(C)=C(/C)CC,0
C=C(CC)C(C)/C=C/C,4
C=C1[C@H](C)C(CC)[C@H]1C,8